[1,5] shift of a group, calculated barrier and reaction energy (gas phase, electronic energies; closed-shell steps only)

barrier, reaction energy in kcal/mol
FC(=S)N=C1OCCO1 | O=C1N=C(F)SCCO1 | 62 ± 1 | -11 ± 1
CCC1C=NC=C1F | CCC1(F)C=CN=C1 | 45 ± 1 | 1 ± 1
C=C/C=C\N=C(\C)N(S)CO | C=CC(/C=N/C(C)=N/S)CO | 56 ± 1 | -4 ± 1
FCC(Br)N=C=C=C=S | FC/C=N/C#CC(=S)Br | 46 ± 1 | 14 ± 1
BC(=C=CC(N)Cl)NC | CNC([BH2-]Cl)=C=CC=[NH2+] | 30 ± 1 | -14 ± 1
C=C/C(C=O)=C1\CCC1(C)C | C=C/C(=C/OC)C1=C(C)CC1 | 75 ± 1 | 21 ± 1
C=C/C(C#N)=C(/C)CC | C=C(C)/C(C#N)=C\CC | 74 ± 1 | 4 ± 1
BrC/C=C1/CCC2=C1CCO2 | C=C1OCC/C1=C1/CC1CBr | 71 ± 2 | 31 ± 1
C=NC#CC(=O)C#N | N#CCN=C=C=C=O | 60 ± 1 | -21 ± 1
C=C=C=C(C)C(Br)CCl | C/C(C#CCBr)=C/CCl | 49 ± 1 | -8 ± 1
BrC/C=C1/CCC2=C1CCO2 | C=CC1=C2CCOC2(Br)CC1 | 23 ± 1 | -2 ± 1
O/C(C=S)=C(\Cl)CS | C=C(Cl)/C(O)=C\SS | 35 ± 1 | 5 ± 1